[R]CC(=O)O with vinyl alcohol (addition): computed barriers for 6 substituents R (electronic energies, gas phase; relative to separate molecules; lowest routes found; from a machine-learned potential, ±2 kJ/mol)

R = benzyl: C=CO.O=C(O)CCc1ccccc1 → CC(O)O/C(O)=C\Cc1ccccc1

| R | barrier (kJ/mol) | reaction energy (kJ/mol) |
|---|---|---|
| ethynyl | 146 | -6 |
| carbamoyl | 151 | +3 |
| 2-furyl | 157 | +1 |
| bromo | 165 | +14 |
| carboxymethyl | 171 | +10 |
| benzyl | 189 | +23 |